[1,3] hydrogen shift, calculated barrier and reaction energy (electronic energies, gas phase; closed-shell steps only; from a machine-learned potential, ±0.02 eV)

(barrier, reaction energy; eV)
NC(O)=C=C/C(Cl)=C(/N)S>>NC(O)=C=C/C(Cl)=C(/[NH3+])[S-]  1.51  0.81
C=C(N)C(C)(C#CC)CO>>CC#CC(C)(CO)C(C)=N  2.71  -0.30
CC(=S)C1=NCC1>>C=C(S)C1=NCC1  2.69  0.29
CCC#CC=C(N)N>>CCC#C/C=C(/[NH-])[NH3+]  2.31  1.69
CC(C)C(=O)C(N)=O>>CC(C)C(=O)C(=N)O  2.17  0.59
C=C(S)C(=S)NC>>CNC(=S)C(C)=S  2.40  -0.24
NCCN(CO)CS>>NCC[NH+](CO)C[S-]  1.29  0.68
C=C[C@H](N)[C@H](O)OCC>>C=[C-][C@H]([NH3+])[C@H](O)OCC  3.12  2.98
C/C=C(\N)NC#CCl>>CC/C(N)=N/C#CCl  2.21  -0.70
CON(ONN)C(C)=O>>C=C(O)N(OC)ONN  3.32  0.80
CC(C)=C(CCl)/C(C)=C/NN>>CC(C)=C(CCl)C(C)/C=N/N  2.75  -0.28
C=C(S)C(=S)NC>>C=C(S)/C(S)=N\C  1.86  0.70
C/N=C(/C)C=N>>C=C(C=N)NC  2.88  -0.17
CC/C(Cl)=C(/Cl)CC>>C/C=C(\Cl)C(Cl)CC  3.30  -0.07
CCC(=O)NNSS>>CCC(=O)N[NH2+]S[S-]  1.47  0.66
C=C=C(N)C(OC)SS>>C=CC(=N)C(OC)SS  2.43  -0.68
C=C(O)N(C[SiH3])[SiH2]C>>C[SiH2]N(C[SiH3])C(C)=O  1.83  -0.99
CC(S)=C=C(N)N>>CC(=S)C=C(N)N  1.42  -1.48
CC(C)C(=O)C(C)(C)S>>CC(C)=C(O)C(C)(C)S  3.24  0.66
N/C(Br)=N\C(=O)[SiH](O)Br>>N/C(Br)=N\C(O)=[Si](/O)Br  2.65  1.82
CCC[C@]1(O)SCN[C@@H]1CO>>CCC[C@]1(O)SC[NH2+][C@@H]1[CH-]O  3.55  3.18
CC(C)C(=O)C(N)=O>>CC(C)=C(O)C(N)=O  3.28  0.33
CCO/N=C/C(=O)N[SiH3]>>CCON=C=C(O)N[SiH3]  2.84  2.06
CNSC(N)/C=N/CS>>CNSC(N)/C=[NH+]/C[S-]  1.48  0.82
CCCCOC(C)C=N>>CCCCO/C(C)=C/N  3.07  0.07